Calculated reactions, lowest barriers found (gas phase, no zero-point energy; reactants and products apart; closed-shell steps only; ±0.4 kcal/mol)

reactant: CO.FCCl
product: COCF.Cl
barrier: 55.4 kcal/mol
reaction energy: -6.4 kcal/mol

reactant: CO.FCCl
product: COCCl.F
barrier: 63.8 kcal/mol
reaction energy: -7.8 kcal/mol